Loss of water, calculated barrier and reaction energy (electronic energies, gas phase; products apart; closed-shell steps only)

(barrier, reaction energy; kJ/mol)
COC(N)(O)OC[SiH3] → COC(=N)OC[SiH3].O: 196 ± 2, 36 ± 2
CNO[C@H](S)[C@@H](C)CO → C=C(C)C(S)ONC.O: 322 ± 3, 52 ± 3
CC(C)(O)NC[SiH3] → C=C(C)NC[SiH3].O: 222 ± 2, 58 ± 2
C#CC[C@](C)(N)[C@H](O)NC → C#CCC(C)(N)/C=N\C.O: 268 ± 3, 76 ± 3
C=C(C)OOCOO → C=C(C)OOC=O.O: 268 ± 1, -275 ± 1
C[Si@H]1N[C@]1(O)Cl → C[SiH]1N=C1Cl.O: 249 ± 2, 53 ± 2